[1,5] hydrogen shift, calculated reaction energy (gas phase, electronic energies; closed-shell steps only; machine-learned potential, ±3 kJ/mol)

(reaction energy; kJ/mol)
C=C(N=O)/N=C(\CC)CCF → C/C=C(CCF)/N=C(\C)N=O: 8
CC1=C(C(C)C)C=CC1Cl → CC(C)C1=CC=C(Cl)C1C: -3
C=C1C=NC[Si@H](C)[C@H]1C → CC1=CN=C[Si@H](C)[C@H]1C: 0
COC[N+]#CCC(=O)OO → C=[O+]C/N=C/CC(=O)OO: 44
N#CC1=C(O)P(ON)[C@H]2N[Si@@H]12 → N=C=C1C(=O)P(ON)[C@H]2N[Si@@H]12: 65
CNCC1=C(C)CS1 → [CH2-]C1=C(C[NH2+]C)SC1: 216
C=C(N)/C(CCC)=N\C → C=N/C(CCC)=C(/C)N: -17
N[C@@H](C#CC=O)[C@H](N)O → NC(=C=C=CO)C(N)O: 42
C=CC1=C(C)CC(O)(Br)C1 → C/C=C1/CC(O)(Br)C=C1C: 2
C=C(N=O)/N=C(\CC)CCF → CCC(=C/CF)/N=C(\C)N=O: 6
C=CC(C(=O)C(C)=O)=C(C)C → C=C/C(C(=C)C)=C(/O)C(C)=O: 13
O=C1CNCN=C1Br → OC1=C(Br)N=CNC1: -16
CC1=C(N)C(=O)NC1 → Cc1c[nH]c(O)c1N: 67
C=C1CSCC=C1O → CC1=C(O)C=CSC1: -12
C=C(N=O)/N=C(\CC)CCF → C/C=C(CCF)\N=C(/C)N=O: -2